Lowest calculated barriers found (electronic energies, gas phase; products apart; closed-shell steps only; ±0.02 eV)

From COC(N)(N)ON

| product | reaction energy (eV) | barrier (eV) | kind |
|---|---|---|---|
| CO.N=C(N)ON | 0.38 | 1.80 | loss of methanol |
| COC(=N)ON.N | 0.31 | 2.53 | loss of ammonia |
| CON.NC(N)=O | -0.42 | 3.14 |  |

From C=C(S)CC

| product | reaction energy (eV) | barrier (eV) | kind |
|---|---|---|---|
| CCC(C)=S | -0.21 | 2.38 | [1,3] hydrogen shift |
| C/C=C(/C)S | -0.11 | 3.27 | [1,3] hydrogen shift |
| C=C=S.CC | 1.04 | 3.41 | loss of ethane |
| C=C=CC.S | 1.44 | 3.70 | loss of hydrogen sulfide |

From CNC([SiH3])(CN)OC

| product | reaction energy (eV) | barrier (eV) | kind |
|---|---|---|---|
| C/N=C(\[SiH3])CN.CO | 0.50 | 2.12 | loss of methanol |
| CNC(=[SiH2])CN.CO | 1.13 | 2.50 | loss of methanol |